Calculated start, saddle point and product (electronic energies, gas phase; ±3 kJ/mol)

C=C1CN[C@@]1(C)[C@H](C)O → C#C[C@@](C)(NC)[C@H](C)O

Reactant (Å):
C 1.5 -0.6 -1.8
C 1.1 0.0 -0.7
C 1.5 1.3 -0.1
N 0.8 0.8 1.2
C 0.2 -0.3 0.4
C 0.5 -1.7 1.1
C -1.3 -0.2 0.1
C -1.7 1.1 -0.6
O -2.1 -0.4 1.3
H 1.1 -1.6 -2.1
H 2.2 -0.2 -2.5
H 2.5 1.5 0.1
H 1.0 2.2 -0.5
H 0.1 1.5 1.5
H -0.1 -1.8 2.0
H 1.6 -1.7 1.3
H 0.2 -2.5 0.5
H -1.5 -1.1 -0.6
H -1.1 1.2 -1.5
H -1.5 1.9 0.1
H -2.8 1.0 -0.8
H -2.0 0.3 1.8

Transition state (Å), 272 kJ/mol above it:
C 0.7 0.2 -2.4
C 1.0 -0.3 -1.2
C 1.8 1.4 0.9
N 0.6 1.0 0.7
C 0.3 -0.3 0.2
C 1.0 -1.4 1.0
C -1.2 -0.6 0.1
C -2.0 0.5 -0.5
O -1.7 -1.0 1.3
H -0.2 0.7 -2.7
H 1.5 0.1 -3.2
H 2.5 0.6 1.4
H 2.1 2.4 0.9
H 0.0 1.7 0.2
H 0.7 -1.3 2.1
H 2.1 -1.3 1.0
H 0.7 -2.4 0.7
H -1.3 -1.5 -0.6
H -1.7 0.9 -1.5
H -2.0 1.4 0.2
H -3.1 0.2 -0.6
H -1.6 -0.3 1.9

Product (Å), at 33 kJ/mol:
C 1.2 -0.2 -2.5
C 0.7 -0.2 -1.3
C 1.4 1.7 0.9
N 0.1 1.1 0.6
C 0.2 -0.3 0.0
C 1.1 -1.2 0.9
C -1.2 -0.8 0.0
C -2.2 -0.0 -0.8
O -1.7 -0.9 1.4
H 2.1 1.7 -0.0
H 1.5 -0.1 -3.5
H 2.0 1.2 1.7
H 1.3 2.7 1.1
H -0.4 1.7 0.0
H 0.8 -1.2 1.9
H 2.2 -0.9 0.8
H 1.0 -2.2 0.5
H -1.2 -1.9 -0.3
H -1.9 -0.0 -1.9
H -2.3 1.0 -0.4
H -3.2 -0.5 -0.8
H -1.4 -0.0 1.8

Changing bonds at start, saddle and product (Å; atoms numbered as listed): C1-H10 1.08, 1.09, 3.21; C2-C3 1.51, 2.82, 3.02; C3-H10 3.56, 4.19, 1.10


C/C=C(\CS)C(C)N=N → C/C=C(/CC)CS.N#N (loss of nitrogen)

Reactant (Å):
C 2.1 -1.6 0.5
C 1.5 -0.4 -0.1
C 0.2 -0.1 -0.2
C -0.9 -1.1 0.2
S -1.6 -0.6 1.8
C -0.3 1.2 -0.7
C -1.6 1.3 -1.4
N -0.3 2.3 0.4
N 0.3 2.2 1.4
H 1.4 -2.2 1.1
H 3.0 -1.3 1.1
H 2.5 -2.3 -0.3
H 2.2 0.4 -0.4
H -0.5 -2.1 0.3
H -1.7 -1.1 -0.5
H -2.5 -1.6 1.9
H 0.5 1.6 -1.4
H -1.6 0.6 -2.3
H -1.8 2.3 -1.8
H -2.4 1.0 -0.7
H 0.8 1.3 1.4

Transition state (Å), 29 kJ/mol above it:
C 2.0 -1.4 0.8
C 1.4 -0.2 0.1
C 0.2 -0.2 -0.4
C -0.9 -1.2 0.0
S -1.6 -0.7 1.6
C -0.3 1.1 -1.0
C -1.7 1.3 -1.5
N -0.2 2.2 0.5
N 0.6 2.0 1.3
H 1.3 -1.8 1.5
H 2.9 -1.1 1.4
H 2.4 -2.2 0.2
H 2.2 0.4 -0.4
H -0.4 -2.2 0.1
H -1.7 -1.2 -0.7
H -2.4 -1.8 1.7
H 0.5 1.6 -1.5
H -1.8 0.8 -2.4
H -1.8 2.4 -1.7
H -2.4 0.9 -0.8
H 1.1 1.0 1.1

Product (Å), at -247 kJ/mol:
C 2.1 -1.6 0.0
C 1.5 -0.3 0.4
C 0.1 -0.2 -0.1
C -1.0 -1.1 0.5
S -1.7 -0.2 1.9
C -0.2 0.7 -1.1
C -1.6 1.0 -1.7
N -0.5 3.4 1.1
N 0.3 3.1 1.8
H 1.6 -2.5 0.4
H 3.1 -1.7 0.4
H 2.2 -1.7 -1.1
H 2.1 0.6 0.1
H -0.5 -2.0 0.8
H -1.8 -1.3 -0.2
H -2.4 -1.2 2.4
H 0.6 1.4 -1.4
H -1.5 0.9 -2.8
H -1.9 2.0 -1.5
H -2.3 0.4 -1.3
H 1.4 -0.2 1.5

Changing bonds at start, saddle and product (Å; atoms numbered as listed): C6-N8 1.52, 1.83, 3.47; N9-H21 1.04, 1.16, 3.53; C2-H21 2.34, 1.62, 1.09